Computed barriers for different R in [R]C=CO with phosphine (addition) (electronic energies, gas phase; relative to separate molecules; closed-shell steps only; lowest routes found)

R = 2-hydroxyethyl: O/C=C/CCO.P → OCCC(P)CO

R,barrier / kcal/mol,reaction energy / kcal/mol
dihydroxyboryl,52.5 ± 0.5,-18.9 ± 0.5
allyl,50.8 ± 0.5,-20.3 ± 0.5
trimethylsilyl,51.6 ± 0.6,-18.5 ± 0.6
H,53.1 ± 0.3,-21.1 ± 0.3
methylthio,45.2 ± 2.0,-21.5 ± 0.4
trifluoromethyl,55.1 ± 0.6,-21.2 ± 0.6
2-hydroxyethyl,51.3 ± 0.5,-21.2 ± 0.5
isopropyl,50.0 ± 0.5,-20.4 ± 0.5
carboxy,53.0 ± 2.1,-16.3 ± 0.5
carboxymethyl,53.4 ± 0.6,-20.5 ± 0.6
hydroxymethyl,50.5 ± 0.4,-20.2 ± 0.4
tert-butyl,51.0 ± 0.6,-18.1 ± 0.6
phenoxy,43.5 ± 0.8,-24.3 ± 0.8